Computed reactions, easiest found (gas phase, no zero-point energy; products apart)

reaction, barrier, reaction energy (kcal/mol)
COCCN=[N+]=[N][Al-]([Cl])([Cl])[Cl]>>COCC=N.N#[N+][Al-]([Cl])([Cl])[Cl]  53.8 ± 2.1  -38.8 ± 0.8
COCCN=[N+]=[N][Al-]([Cl])([Cl])[Cl]>>COCC=[N+]=N[NH][Al-]([Cl])([Cl])[Cl]  54.2 ± 0.8  -0.8 ± 0.8
CSC1=C(Cl)N(C)C1N>>C/N=C(Cl)/C(=C/N)SC  11.9 ± 0.6  -25.1 ± 0.6